[1,3] hydrogen shift, calculated reaction energy and barrier (electronic energies, gas phase; closed-shell steps only; machine-learned potential)

reaction energy, barrier in eV
C=C(O)/C(C)=C\NC>>CN/C=C(/C)C(C)=O  -0.75 ± 0.02  2.08 ± 0.02
CC(=O)C(N)(O)CC(F)(F)F>>C=C(O)C(N)(O)CC(F)(F)F  0.58 ± 0.03  3.20 ± 0.03
O=NCCCC(=O)F>>O=C(F)CC/C=N/O  -0.69 ± 0.02  2.70 ± 0.02
C=C(O)COC(=C)C>>C=C(C)OCC(C)=O  -0.46 ± 0.01  2.55 ± 0.02
CC1N=C(S)OCO1>>CC1NC(=S)OCO1  -0.25 ± 0.02  1.27 ± 0.02
C=C(C)[SiH2]NC(=C)C(=O)O>>C=C(C)[SiH2]/N=C(/C)C(=O)O  0.25 ± 0.03  3.17 ± 0.03